[1,3] hydrogen shift, calculated barrier and reaction energy (gas phase, no zero-point energy; closed-shell steps only; from a machine-learned potential)

(barrier, reaction energy; kcal/mol)
- C[C@@H]1C(O)=C=C[C@H]2[C@H](C=O)[C@H]21 → C[C@@H]1C(=O)C=C[C@H]2[C@H](C=O)[C@H]21: 24.9 ± 0.5, -46.5 ± 0.4
- CC1(C)C=C=CCC1(C)N → CC1(C)C=[C-]C=CC1(C)[NH3+]: 54.8 ± 0.7, +34.8 ± 0.7
- O=C(CO)C(O)[N+](=O)[O-] → O=C(CO)/C(O)=[N+](/[O-])O: 59.9 ± 0.7, +4.6 ± 0.7
- CC(=O)C(Cl)N(C)C=N → C=C(O)C(Cl)N(C)C=N: 72.5 ± 0.6, +9.3 ± 0.6
- O=C(O)C(O)C(=O)CO → O=C(O)C(O)/C(O)=C\O: 74.4 ± 0.4, +11.3 ± 0.4
- CCC(=O)C(O)O → CCC(O)=C(O)O: 79.5 ± 0.3, +12.5 ± 0.3